Computed reactions, easiest found (electronic energies, gas phase; products apart; closed-shell steps only; ±0.7 kcal/mol)

Start: CCNC#CC(N)C(C)C

| product | barrier (kcal/mol) | reaction energy (kcal/mol) |
|---|---|---|
| C/C=[NH+]/[C-]=C/C(N)C(C)C | 60.7 | 27.4 |
| CC/N=C\[C-]1[NH2+]C1C(C)C | 73.5 | 34.2 |
| CCC.CCNC#CC=N | 102.9 | 16.9 |